Computed reactant, transition state and product (gas phase, electronic energies; from a machine-learned potential, ±0.5 kcal/mol)

C/C=C(/Br)C(C)O → Br.CC#CC(C)O (loss of hydrogen bromide)

Reactant (Å):
C -1.04 2.04 0.33
C -1.37 0.62 0.66
C -0.71 -0.46 0.23
Br -1.32 -2.18 0.81
C 0.49 -0.53 -0.67
C 1.74 -0.96 0.08
O 0.24 -1.35 -1.80
H -0.18 2.14 -0.32
H -0.84 2.60 1.24
H -1.90 2.52 -0.15
H -2.22 0.46 1.32
H 0.65 0.47 -1.08
H 1.97 -0.27 0.88
H 2.58 -1.00 -0.61
H 1.60 -1.96 0.51
H -0.01 -2.22 -1.48

Transition state (Å), 59.5 kcal/mol above it:
C -1.55 2.31 0.54
C -1.01 0.94 0.37
C -0.14 0.22 -0.18
Br -1.51 -2.14 0.80
C 0.87 -0.60 -0.85
C 1.88 -1.23 0.10
O 0.31 -1.49 -1.75
H -0.96 3.03 -0.01
H -1.55 2.57 1.60
H -2.58 2.33 0.19
H -1.50 -0.02 0.84
H 1.39 0.18 -1.45
H 2.33 -0.48 0.75
H 2.65 -1.71 -0.49
H 1.37 -1.97 0.71
H -0.34 -2.01 -1.24

Product (Å), at 25.8 kcal/mol:
C -1.65 2.22 0.69
C -0.70 1.28 0.10
C 0.08 0.51 -0.40
Br -1.97 -2.10 0.98
C 1.03 -0.45 -0.99
C 1.89 -1.10 0.08
O 0.37 -1.42 -1.79
H -1.44 3.23 0.36
H -1.60 2.19 1.78
H -2.67 1.97 0.39
H -1.42 -0.82 0.65
H 1.67 0.10 -1.69
H 2.44 -0.34 0.64
H 2.60 -1.78 -0.39
H 1.27 -1.66 0.78
H -0.22 -1.92 -1.23

Changing bonds at start, saddle and product (Å; atoms numbered as listed): C2–H11 1.08, 1.18, 2.28; C3–Br4 1.91, 2.90, 3.59; Br4–H11 2.83, 2.11, 1.43